Calculated reactions, lowest barriers found (electronic energies, gas phase; relative to separate molecules; products apart, ions in contact; closed-shell steps only; from a machine-learned potential)

reaction, reaction energy, barrier (kJ/mol)
CSC1CC1=[N+]([O-])[O-] -> C=C(/C=[S+]/C)N([O-])[O-] | -33 ± 2 | 94 ± 2
CSC1CC1=[N+]([O-])[O-] -> CSC1=C(N([O-])O)C1 | 137 ± 2 | 193 ± 2
CSC1CC1=[N+]([O-])[O-] -> CSC1C=C1N([O-])O | 148 ± 2 | 208 ± 2
CSC1CC1=[N+]([O-])[O-] -> C=C=CSC.O=N[O-] | -33 ± 2 | 230 ± 2
CSC1CC1=[N+]([O-])[O-] -> CSC(C#[N+][O-])C[O-] | -79 ± 2 | 268 ± 9
OC#CSCO.OC(O)Br -> O/C=C(/Br)SCO.O=CO | -187 ± 3 | 40 ± 3
N#CC12O[C]N1O2 -> N#COC(=O)C#N | -492 ± 2 | 9 ± 2
CC1(CF)CCCNC1 -> CC1=CNCCC1.CF | 87 ± 3 | 411 ± 9
CC1(CF)CCCNC1 -> C=NCC(C)(CC)CF | 69 ± 3 | 478 ± 3
C=C[C@]1(S)C[C@H](CN)CN1 -> C=C[C@]1([S-])C[C@H](CN)C[NH2+]1 | 63 ± 3 | 106 ± 3
C=C[C@]1(S)C[C@H](CN)CN1 -> S[C@]12CCNC[C@H](CN1)C2 | -51 ± 3 | 257 ± 3
C=C[C@]1(S)C[C@H](CN)CN1 -> C=CC(=S)NCC(C)CN | -39 ± 3 | 292 ± 3
C=C[C@]1(S)C[C@H](CN)CN1 -> C=C.NCC1CN=C(S)C1 | 51 ± 3 | 445 ± 3
CC(=S)C1=C(N)CN=CC1N -> C/C(S)=C1/C(=N)CN=CC1N | 47 ± 3 | 50 ± 3
CC(=S)C1=C(N)CN=CC1N -> C=N/C=C(/N)C1=C(C)SC1N | 102 ± 3 | 509 ± 3
C#C[C@]1(O)C[C@H]1OC -> C#C/C(O)=C(\C)OC | -74 ± 1 | 255 ± 1
C#C[C@]1(O)C[C@H]1OC -> C#CC(O)C(=C)OC | -47 ± 1 | 262 ± 2
C#C[C@]1(O)C[C@H]1OC -> C#CC1=CC1OC.O | 121 ± 1 | 314 ± 1
C#C[C@]1(O)C[C@H]1OC -> C=C1O[C@]12C[C@H]2OC | 54 ± 1 | 338 ± 1
C#C[C@]1(O)C[C@H]1OC -> C=C=C(O)C(=C)OC | -72 ± 1 | 341 ± 1
CCN(N)[C@]1(C)N[C@@H]1Cl -> CCN(N)/C(C)=[NH+]/[CH-]Cl | 96 ± 3 | 155 ± 3
CCN(N)[C@]1(C)N[C@@H]1Cl -> CC[NH+](N)C1(C)C=N1.[Cl-] | 44 ± 3 | 187 ± 3
CCN(N)[C@]1(C)N[C@@H]1Cl -> CCN(N)C(=N)C(C)Cl | -104 ± 3 | 298 ± 9
CCN(N)[C@]1(C)N[C@@H]1Cl -> C/C=N\[C@]1(C)N[C@@H]1Cl.N | -49 ± 3 | 336 ± 3
C#CC(=C)C#C.N#CC(=N)O -> C#CC1=C=CC(O)(C#N)NC1 | -11 ± 3 | 113 ± 3
C#CC(=C)C#C.N#CC(=N)O -> C#CC1=C=CC(C(=N)O)=NC1 | -31 ± 3 | 121 ± 3
C#CC(=C)C#C.N#CC(=N)O -> C#CC1=C=CN=C(C(=N)O)C1 | -23 ± 3 | 129 ± 3
C#CC(=C)C#C.N#CC(=N)O -> C#CC1=C=CNC(O)(C#N)C1 | -29 ± 3 | 148 ± 3
C#CC(=C)C#C.N#CC(=N)O -> C#CC(=C)C(=C)OC(=N)C#N | -120 ± 3 | 202 ± 3
C#CC(=C)C#C.N#CC(=N)O -> C#CC(=C)/C=C/OC(=N)C#N | -130 ± 3 | 245 ± 3
CC1=N[C@]2(N)C[C@H](C1)O2 -> C=C(N)/N=C(/C)CC=O | 22 ± 3 | 108 ± 3
CC1=N[C@]2(N)C[C@H](C1)O2 -> C=CC/C(C)=N\C(N)=O | -59 ± 3 | 196 ± 3
C=CC#CN=C=CN=C -> C=CC1=C=N[C]C=NC1 | 101 ± 3 | 150 ± 3
C=CC#CN=C=CN=C -> C=CC#CC/N=C\C#N | -137 ± 3 | 156 ± 3
C=CC#CN=C=CN=C -> C=N/C=C1/CC=C=C=N1 | 64 ± 3 | 218 ± 3
C=CC#CN=C=CN=C -> C#CNC#CC=C.C#N | 66 ± 3 | 223 ± 3
C=CC#CN=C=CN=C -> C=CC=C=NC#CN=C | 3 ± 3 | 289 ± 3
NC1=CNP(N)CC1=C=C=O -> C=C(C=C=O)/C(N)=C\NP=N | 38 ± 3 | 165 ± 3
NC1=CNP(N)CC1=C=C=O -> C=C(C=C=O)/C(N)=C\N=P\N | 44 ± 3 | 210 ± 3
NC1=CNP(N)CC1=C=C=O -> NC1=C(C#C[O-])CP([NH3+])N=C1 | 166 ± 4 | 214 ± 4
NC1=CNP(N)CC1=C=C=O -> N=C1CNP(N)CC1=C=C=O | 51 ± 3 | 386 ± 3